Addition, calculated barrier and reaction energy (gas phase, electronic energies; relative to separate molecules; closed-shell steps only)

(barrier, reaction energy; kcal/mol)
C=P.O=C(O)/C=C/CCl → CPC(/C=C\Cl)C(=O)O: 18.8 ± 0.6, -29.0 ± 0.6
Cl.Fc1ccc(/C=C/CCl)cc1 → FC1=CC=C(/C=C/CCl)CC1Cl: 51.5 ± 0.9, 15.3 ± 0.8
ClC/C=C/c1ccco1.[SiH4] → [SiH3][C@H]1C=C[C@H](/C=C/CCl)O1: 41.0 ± 0.7, -0.6 ± 0.7
C=COC.[SiH3]/C=C/CCl → COCCC(C=[SiH2])CCl: 40.8 ± 0.6, -2.0 ± 0.6
ClC/C=C\C1CC1.F → FC(CCCl)C1CC1: 45.8 ± 0.6, -14.6 ± 0.6
C=C(C)/C=C/CCl.O=P(O)(O)O → C=C(C)CC(CCl)OP(=O)(O)O: 44.2 ± 0.8, -12.1 ± 0.8
C=CC(=C)C.OB(O)/C=C/CCl → C=CC(C)COB(O)/C=C/CCl: 64.1 ± 0.8, -6.2 ± 0.8
CS.CS(=O)/C=C/CCl → CSC([CH-][S+](C)O)CCl: 20.2 ± 0.7, 2.5 ± 0.6
Cl.N#C/C=C/CCl → ClCCC=C=NCl: 61.0 ± 2.1, 33.5 ± 0.5
C#N.ClC/C=C\C1CC1 → C=NC(/C=C/Cl)C1CC1: 46.9 ± 0.6, -0.9 ± 0.6